Calculated reactions, lowest barriers found (gas phase, electronic energies; reactants and products apart; closed-shell steps only)

N[C@]12N[C@H]1CO2.O=C1[C@@H]2C[C@H]12
  O=C(N[C@]12N[C@H]1CO2)C1CC1   barrier 145 ± 3 kJ/mol, ΔE = -239 ± 3 kJ/mol
N/N=C1/CC(=S)C(=O)O1
  N/N=C1/C=C(S)C(=O)O1   barrier 253 ± 3 kJ/mol, ΔE = -49 ± 3 kJ/mol  ([1,3] hydrogen shift)
  N=N[C@]12C[C@@]1(S)C(=O)O2   barrier 274 ± 3 kJ/mol, ΔE = 171 ± 3 kJ/mol
  N=N[C@]12CC(=S)[C@@]1(O)O2   barrier 290 ± 3 kJ/mol, ΔE = 258 ± 3 kJ/mol
  NNC1=CC(=S)C(=O)O1   barrier 298 ± 3 kJ/mol, ΔE = -3 ± 3 kJ/mol  ([1,3] hydrogen shift)
CC1NC(=O)O1.O[C@H]1[C@@H](S)[C@@H]1Cl
  C[C@H]1N[C@](O)(S[C@@H]2[C@H](O)[C@H]2Cl)O1   barrier 126 ± 4 kJ/mol, ΔE = 32 ± 4 kJ/mol  (addition)
  C[C@H](O)NC(=O)S[C@@H]1[C@H](O)[C@H]1Cl   barrier 143 ± 4 kJ/mol, ΔE = -100 ± 4 kJ/mol
  C[C@@H](O)NC(=O)S[C@@H]1[C@H](O)[C@H]1Cl   barrier 172 ± 4 kJ/mol, ΔE = -117 ± 4 kJ/mol
  C[C@H](O)NC(=O)O[C@H]1[C@@H](S)[C@@H]1Cl   barrier 183 ± 4 kJ/mol, ΔE = -106 ± 4 kJ/mol
C=N[C@](C)(CCl)[C@@H](C)S
  C[C@H]1SCN[C@]1(C)CCl   barrier 153 ± 3 kJ/mol, ΔE = -72 ± 3 kJ/mol
  C/N=C(/C)CCl.CC=S   barrier 179 ± 3 kJ/mol, ΔE = 89 ± 3 kJ/mol
  C/N=C(\C)CCl.CC=S   barrier 205 ± 3 kJ/mol, ΔE = 82 ± 3 kJ/mol
  C/N=C(\C)CCl.C=CS   barrier 234 ± 3 kJ/mol, ΔE = 93 ± 3 kJ/mol
  C=NC[C@](C)(Cl)[C@@H](C)S   barrier 294 ± 3 kJ/mol, ΔE = -3 ± 3 kJ/mol
  C=CC(C)(CCl)N=C.S   barrier 296 ± 3 kJ/mol, ΔE = 94 ± 3 kJ/mol  (loss of hydrogen sulfide)
  C=NC(C)CCl.CC=S   barrier 336 ± 3 kJ/mol, ΔE = 90 ± 3 kJ/mol
C[C@H]1C(=O)[C@]2(Cl)C[C@H]1S2
  C[C@H]1C(=O)C(Cl)=C[C@H]1S   barrier 177 ± 9 kJ/mol, ΔE = -36 ± 3 kJ/mol
  C=CC(C)C(=O)C(=S)Cl   barrier 196 ± 3 kJ/mol, ΔE = 55 ± 3 kJ/mol
  C[C@@H]1C=C[C@@](S)(Cl)C1=O   barrier 209 ± 9 kJ/mol, ΔE = -19 ± 3 kJ/mol
  C=C(Cl)C(=O)C(C)C=S   barrier 229 ± 9 kJ/mol, ΔE = 55 ± 3 kJ/mol
  CC1=C(O)[C@]2(Cl)C[C@H]1S2   barrier 363 ± 3 kJ/mol, ΔE = 98 ± 3 kJ/mol  ([1,3] hydrogen shift)
CSC(=O)C#N.FC([SiH3])P
  CSC(=C=N)O[SiH2]C(F)P   barrier 220 ± 3 kJ/mol, ΔE = -48 ± 3 kJ/mol  (addition)
  CSC(O)=C=N[SiH2]C(F)P   barrier 249 ± 3 kJ/mol, ΔE = -16 ± 3 kJ/mol  (addition)